Calculated start, saddle point and product (electronic energies, gas phase; ±0.6 kcal/mol)

C[C@@]1(CF)[C@@H]2OC[C@@H]21 → C=CC(C)(C=O)CF

Reactant (Å):
C -0.08 1.80 0.56
C -0.19 0.41 -0.01
C -1.58 -0.10 -0.20
F -2.17 -0.36 1.04
C 0.92 -0.52 0.44
C 0.79 -1.87 -0.23
O 0.68 -1.26 -1.55
C 0.89 0.03 -0.97
H 0.96 2.11 0.63
H -0.51 1.84 1.56
H -0.60 2.52 -0.07
H -1.60 -1.02 -0.78
H -2.20 0.65 -0.70
H 1.57 -0.27 1.26
H 1.70 -2.47 -0.18
H -0.08 -2.48 0.02
H 1.51 0.73 -1.51

Transition state (Å), 38.4 kcal/mol above it:
C 0.10 1.67 0.72
C -0.08 0.29 0.09
C -1.57 0.01 -0.11
F -2.22 0.04 1.11
C 0.70 -0.82 0.73
C 0.79 -1.87 -0.25
O 1.00 -1.00 -1.63
C 0.63 0.17 -1.22
H 1.16 1.87 0.88
H -0.42 1.70 1.67
H -0.31 2.45 0.07
H -1.74 -0.98 -0.55
H -2.02 0.77 -0.75
H 1.59 -0.55 1.28
H 1.67 -2.51 -0.23
H -0.11 -2.42 -0.51
H 0.85 1.00 -1.89

Product (Å), at -26.6 kcal/mol:
C 0.22 1.59 0.63
C 0.05 0.27 -0.11
C -1.43 -0.04 -0.29
F -2.06 -0.07 0.94
C 0.79 -0.84 0.60
C 0.57 -2.15 0.46
O 0.94 -0.46 -2.25
C 0.57 0.44 -1.54
H 1.27 1.85 0.71
H -0.20 1.52 1.63
H -0.29 2.40 0.11
H -1.58 -1.00 -0.77
H -1.92 0.74 -0.88
H 1.58 -0.51 1.27
H 1.18 -2.86 0.99
H -0.19 -2.54 -0.20
H 0.54 1.48 -1.92

Bond lengths, start to saddle to product (Å; atoms in order): C5–C8 1.51, 2.19, 2.51; C6–O7 1.46, 1.65, 3.20


C#CCC(C)(N)C=C → C=C=CC/C=C(/C)N ([3,3] sigmatropic shift)

Reactant (Å):
C 0.07 -3.09 0.12
C -0.42 -2.03 0.41
C -0.97 -0.73 0.76
C -0.09 0.44 0.25
C -0.69 1.75 0.78
N 1.29 0.36 0.72
C -0.12 0.45 -1.25
C 0.94 0.53 -2.05
H 0.49 -4.03 -0.15
H -1.05 -0.65 1.85
H -1.98 -0.63 0.36
H -0.09 2.59 0.44
H -1.71 1.87 0.43
H -0.70 1.74 1.87
H 1.31 0.44 1.73
H 1.67 -0.56 0.49
H -1.12 0.40 -1.69
H 1.94 0.59 -1.65
H 0.82 0.54 -3.12

Transition state (Å), 36.3 kcal/mol above it:
C 0.32 -2.14 -0.74
C -0.31 -1.92 0.35
C -0.87 -0.75 0.92
C -0.05 0.64 0.26
C -0.85 1.84 0.72
N 1.28 0.66 0.85
C -0.06 0.39 -1.16
C 0.78 -0.63 -1.65
H 0.67 -3.00 -1.29
H -0.68 -0.61 1.98
H -1.93 -0.65 0.71
H -0.31 2.76 0.48
H -1.82 1.86 0.24
H -1.00 1.81 1.80
H 1.20 0.82 1.84
H 1.74 -0.23 0.72
H -0.98 0.60 -1.68
H 1.83 -0.59 -1.35
H 0.66 -0.90 -2.69

Product (Å), at -5.9 kcal/mol:
C 0.29 -1.99 -0.67
C -0.51 -2.00 0.36
C -1.31 -2.01 1.39
C 0.24 1.20 -0.04
C -0.44 2.47 0.35
N 1.32 0.84 0.77
C -0.12 0.48 -1.12
C 0.59 -0.77 -1.52
H 0.79 -2.92 -0.94
H -0.94 -1.79 2.38
H -2.37 -2.23 1.28
H 0.28 3.30 0.36
H -1.23 2.72 -0.35
H -0.87 2.39 1.35
H 1.28 1.24 1.69
H 1.51 -0.15 0.80
H -0.95 0.82 -1.71
H 1.68 -0.61 -1.50
H 0.35 -1.02 -2.56

Changing bonds at start, saddle and product (Å; atoms numbered as listed): C3–C4 1.55, 1.74, 3.84; C1–C8 4.31, 1.82, 1.52